Computed reactions and barriers (gas phase, electronic energies; reactants and products apart; closed-shell steps only; machine-learned potential)

CSC[S:1][CH:2](CS)[OH:3]>>CSC[SH:1].SC[CH:2]=[O:3]
broken S1–C2, O3–H4; formed S1–H4
activation energy 223 ± 2 kJ/mol, energy change 74 ± 2 kJ/mol

CSC[S:1][CH:2](O)[CH2:3][SH:4]>>CSC[S:1][CH2:3][CH:2](O)[SH:4]
broken S1–C2, C3–S4; formed S1–C3, C2–S4
activation energy 281 ± 3 kJ/mol, energy change 11 ± 2 kJ/mol

CSC[S:1][CH:2](O)[CH2:3][SH:4]>>CSC[SH:1].O/[CH:2]=[CH:3]/[SH:4]
broken S1–C2, C3–H5, S4–H6; formed S1–H6, S4–H5
activation energy 299 ± 3 kJ/mol, energy change 105 ± 2 kJ/mol

CSCS[CH:1](O)[CH2:2][SH:3]>>CSCS[C:1](O)=[CH2:2].[SH2:3]
broken C1–H4, C2–S3; formed S3–H4
activation energy 337 ± 2 kJ/mol, energy change 85 ± 2 kJ/mol

OC(CS)[S:4][CH2:3][S:2][CH3:1]>>OC(CS)[S:4][S:2][CH2:3][CH3:1]
broken C1–S2, C3–S4; formed C1–C3, S2–S4
activation energy 383 ± 3 kJ/mol, energy change -31 ± 2 kJ/mol

CSCS[CH:1]([OH:2])[CH2:3]S>>CSCS[CH:1]=[O:2].S[CH3:3]
broken C1–C3, O2–H4; formed C3–H4
activation energy 400 ± 2 kJ/mol, energy change 47 ± 2 kJ/mol

C=C[C@](C)(NCCC)[C@@H:1]([CH3:2])[F:3]>>C=CC(C)(NCCC)[CH:1]=[CH2:2].[FH:3]
broken C1–F3, C2–H4; formed F3–H4
activation energy 251 ± 3 kJ/mol, energy change 68 ± 3 kJ/mol

CC(C)[C:4]#C[S:3][N:2]=[CH2:1]>>CC(C)[CH:4]=C=[S:3].[CH:1]#[N:2]
broken C1–H5, N2–S3; formed C4–H5
activation energy 124 ± 2 kJ/mol, energy change -51 ± 2 kJ/mol

C[CH:2](C)C#CSN=[CH2:1]>>C[C:2](C)=C=[C-]/[S+]=N\[CH3:1]
broken C2–H3; formed C1–H3
activation energy 243 ± 2 kJ/mol, energy change 100 ± 2 kJ/mol

C[C@H]1[C:1](C)=N[C@@:2](C)(N)[P:3]1SS>>C[C@H]1[C@@:1](C)(/N=[C:2](\C)N)[P:3]1SS
broken C2–P3; formed C1–P3
activation energy 170 ± 3 kJ/mol, energy change 60 ± 3 kJ/mol

CC1=N[C@:1](N)([CH3:2])P(SS)[C@H:3]1C>>CC1=N[C:1](N)=P(SS)=[C:3]1C.[CH4:2]
broken C1–C2, C3–H4; formed C2–H4
activation energy 281 ± 3 kJ/mol, energy change 40 ± 3 kJ/mol

C[C@H]1C([CH3:1])=N[C@@:2](C)([NH2:3])P1SS>>CC1C(=[CH2:1])N=[C:2](C)P1SS.[NH3:3]
broken C1–H4, C2–N3; formed N3–H4
activation energy 289 ± 3 kJ/mol, energy change 64 ± 3 kJ/mol

CC(N)(CF)[NH:1][NH:2][OH:3]>>CC(N)(CF)[N:1]=[NH:2].[OH2:3]
broken N1–H4, N2–O3; formed O3–H4
activation energy 130 ± 2 kJ/mol, energy change -92 ± 2 kJ/mol

CC(N)(CF)[NH:1][NH:2][OH:3]>>CC(N)(CF)[NH2:1].[NH:2]=[O:3]
broken N1–N2, O3–H4; formed N1–H4
activation energy 164 ± 2 kJ/mol, energy change 53 ± 2 kJ/mol

C[C:1](CF)([NH2:2])[NH:3][NH:4][OH:5]>>C[C:1](CF)=[NH:3].[NH3:2].[NH:4]=[O:5]
broken C1–N2, N3–N4, O5–H6; formed N2–H6
activation energy 183 ± 2 kJ/mol, energy change 107 ± 9 kJ/mol

C[C:1](CF)([NH2:2])[NH:3]NO>>C[C:1](CF)=[NH:2].ON[NH2:3]
broken C1–N3, N2–H4; formed N3–H4
activation energy 250 ± 2 kJ/mol, energy change 67 ± 2 kJ/mol

CC(C)C1=N[C:1]1=[O:2].CN1OC[NH:3]S1>>CC(C)C1=N[C:1]1([OH:2])[N:3]1CON(C)S1
broken N3–H4; formed C1–N3, O2–H4
activation energy 145 ± 4 kJ/mol, energy change -49 ± 4 kJ/mol

CC(S)C(=[S:1])[N:2](C)[CH2:3][CH2:4]N>>CC(S)/C([SH:1])=[N:2]/C.N[CH:4]=[CH2:3]
broken N2–C3, C4–H5; formed S1–H5
activation energy 272 ± 3 kJ/mol, energy change 100 ± 3 kJ/mol

CC(S)C(=S)N(C)[CH2:1][CH2:2][NH2:3]>>CC(S)C(=S)N(C)[CH:1]=[CH2:2].[NH3:3]
broken C1–H4, C2–N3; formed N3–H4
activation energy 292 ± 3 kJ/mol, energy change 65 ± 3 kJ/mol

CCC(F)[SH:3].OC1=[C:1]2N[C:2]12Cl>>CC[C@H](F)[S:3][C@@H:1]1N[C:2](Cl)=C1O
broken C1–C2, S3–H4; formed C1–S3, C1–H4
activation energy 28 ± 3 kJ/mol, energy change -289 ± 3 kJ/mol